Loss of ketene: 5 computed examples (gas phase, electronic energies; products apart; closed-shell steps only; ±0.7 kcal/mol)

(reaction energy, barrier; kcal/mol)
C#COC1BC1>>B1C=C1.C=C=O  -38.5  19.1
CCC(=S)C(=C=O)C(C)=O>>C=C=O.CCC(S)=C=C=O  +49.3  53.0
C=C(O)C(=N)C#CO>>C=C=O.N=C=C=CO  +13.1  53.9
CC(=O)Cc1c[n+](C)[c-]n1C>>C=C1CN(C)[C]N1C.C=C=O  +41.8  62.9
CCC(=S)C(=C=O)C(C)=O>>C=C=O.CCC(=S)C#CO  +66.7  76.4